Calculated reaction energies (gas phase, electronic energies; products apart; closed-shell steps only; from a machine-learned potential)

From COc1ccc(-c2ccc(C3CO3)s2)cc1

| product | reaction energy (kJ/mol) | kind |
|---|---|---|
| COc1ccc(C2=CC/C(=C\C=O)S2)cc1 | -42 ± 5 |  |
| COc1ccc(-c2ccc(C3[CH-][OH+]3)s2)cc1 | 270 ± 5 | [1,2] hydrogen shift |

From FC(F)(F)Oc1cccs1

| product | reaction energy (kJ/mol) | kind |
|---|---|---|
| FC(F)(F)OC1=CC[C]S1 | 242 ± 3 | [1,2] hydrogen shift |
| Fc1cccs1.O=C(F)F | 50 ± 3 |  |
| FC(F)(F)OC1=[SH]#CC=C1 | 357 ± 3 | [1,2] hydrogen shift |
| C=C=CC(=S)OC(F)(F)F | 158 ± 3 |  |
| FC(F)(F)OC=C=CC=S | 194 ± 3 |  |

From CCCC(CCO)OC

| product | reaction energy (kJ/mol) | kind |
|---|---|---|
| C=O.CCCC(C)OC | 75 ± 2 | loss of formaldehyde |